Computed reactant, transition state and product (gas phase, no zero-point energy; ±0.6 kcal/mol)

COC(=N)C(N)(N)CCl → COC(=N)C(=N)CCl.N (loss of ammonia)

Reactant (Å):
C 0.972 1.667 -1.925
O 0.382 0.554 -1.269
C 0.477 0.532 0.079
N 0.954 1.415 0.848
C -0.114 -0.767 0.618
N 0.565 -1.858 -0.073
N 0.151 -0.880 2.030
C -1.622 -0.698 0.314
Cl -2.478 -2.121 0.963
H 0.483 2.597 -1.633
H 0.827 1.499 -2.986
H 2.037 1.722 -1.704
H 1.322 2.221 0.355
H 0.206 -1.986 -1.009
H 0.418 -2.706 0.455
H -0.675 -1.159 2.538
H 0.499 -0.001 2.388
H -2.065 0.180 0.779
H -1.801 -0.682 -0.756

Transition state (Å), 52 kcal/mol above it:
C 0.842 1.889 -1.861
O 0.203 0.753 -1.296
C 0.440 0.516 0.006
N 1.086 1.227 0.837
C -0.152 -0.833 0.403
N 0.625 -1.932 -0.063
N 0.149 -1.032 1.869
C -1.655 -0.801 0.117
Cl -2.501 -2.176 0.874
H 0.506 2.807 -1.377
H 0.556 1.902 -2.906
H 1.924 1.798 -1.777
H 1.507 2.053 0.425
H 0.223 -2.405 -0.862
H 0.686 -1.975 1.419
H -0.672 -1.233 2.428
H 0.707 -0.262 2.238
H -2.125 0.105 0.496
H -1.811 -0.870 -0.955

Product (Å), at 10 kcal/mol:
C 0.587 2.332 -1.651
O 0.101 1.008 -1.488
C 0.663 0.281 -0.491
N 1.560 0.625 0.332
C 0.039 -1.082 -0.442
N 0.801 -2.092 -0.398
N -0.262 -0.756 2.617
C -1.472 -1.061 -0.430
Cl -2.168 -2.690 -0.350
H 0.395 2.926 -0.757
H 0.044 2.748 -2.491
H 1.654 2.329 -1.871
H 1.892 1.572 0.176
H 0.236 -2.941 -0.363
H -0.151 -1.759 2.686
H -0.343 -0.412 3.564
H 0.608 -0.396 2.240
H -1.798 -0.522 0.456
H -1.853 -0.579 -1.324

Changing bonds at start, saddle and product (Å; atoms numbered as listed): C5–N7 1.44, 1.51, 3.09; N6–H15 1.01, 1.48, 3.24; N7–H15 2.43, 1.17, 1.01


N[C@@H]1C(=O)[Si@]1(Cl)[C@H]([SiH3])S → N[C@@H]1C(=O)[Si@]1(Cl)C=S.[SiH4]

Reactant (Å):
N 1.624 -0.596 -1.832
C 1.857 -0.069 -0.519
C 2.008 -0.984 0.682
O 2.398 -2.103 0.848
Si 0.686 0.330 0.899
Cl 0.794 2.173 1.752
C -1.055 -0.280 0.722
Si -2.143 0.931 -0.219
S -1.782 -0.658 2.346
H 2.429 -1.102 -2.175
H 1.408 0.141 -2.489
H 2.656 0.680 -0.370
H -0.956 -1.196 0.127
H -2.300 2.168 0.563
H -1.535 1.232 -1.532
H -3.460 0.293 -0.412
H -3.067 -0.686 1.961

Transition state (Å), 73 kcal/mol above it:
N 1.908 0.216 -1.718
C 1.931 0.002 -0.302
C 2.027 -1.382 0.263
O 2.351 -2.434 -0.226
Si 0.620 -0.403 1.027
Cl 0.688 0.765 2.688
C -1.087 -0.913 0.597
Si -2.329 1.057 -0.090
S -2.348 -0.956 1.721
H 2.132 1.170 -1.960
H 2.570 -0.395 -2.178
H 2.603 0.622 0.314
H -1.178 -1.572 -0.264
H -2.814 -0.082 -0.871
H -2.542 2.233 -0.978
H -1.455 1.559 0.973
H -3.197 0.301 1.195

Product (Å), at 32 kcal/mol:
N 1.434 0.037 -1.507
C 1.748 -0.186 -0.130
C 2.106 -1.545 0.400
O 2.575 -2.549 -0.049
Si 0.701 -0.714 1.354
Cl 0.676 0.470 2.991
C -0.936 -1.512 1.006
Si -2.202 1.582 -0.513
S -2.243 -1.394 1.956
H 1.061 0.964 -1.652
H 2.247 -0.079 -2.096
H 2.462 0.486 0.384
H -0.986 -2.106 0.092
H -2.234 0.428 -1.428
H -2.428 2.826 -1.272
H -0.871 1.648 0.127
H -3.232 1.434 0.527

Changing bonds at start, saddle and product (Å; atoms numbered as listed): C7–Si8 1.88, 2.43, 3.67; S9–H17 1.34, 1.61, 3.32; Si8–H17 2.87, 1.72, 1.47


CC(=O)OC(C=O)Cc1ccncc1 → CC(=O)O.O=C/C=C/c1ccncc1 (loss of acetic acid)

Reactant (Å):
C -0.419 -0.124 -1.110
C -0.693 1.209 -0.437
C -1.849 1.965 -1.074
O -2.094 1.912 -2.250
C 0.957 -0.686 -0.876
C 1.609 -1.375 -1.896
C 2.867 -1.917 -1.665
N 3.515 -1.820 -0.501
C 2.890 -1.154 0.471
C 1.631 -0.579 0.339
O -0.882 1.117 0.987
C -2.048 0.566 1.389
C -2.102 0.456 2.880
O -2.908 0.223 0.620
H -1.179 -0.839 -0.792
H -0.571 0.032 -2.179
H 0.182 1.857 -0.530
H -2.404 2.629 -0.391
H 1.143 -1.490 -2.866
H 3.380 -2.454 -2.452
H 3.422 -1.079 1.411
H 1.191 -0.057 1.177
H -1.322 -0.222 3.221
H -1.916 1.429 3.327
H -3.075 0.082 3.180

Transition state (Å), 48 kcal/mol above it:
C -0.251 0.081 -1.012
C -0.258 1.377 -0.465
C -1.163 2.425 -1.060
O -1.839 2.219 -2.035
C 0.983 -0.726 -0.918
C 1.482 -1.413 -2.024
C 2.656 -2.143 -1.899
N 3.353 -2.252 -0.765
C 2.860 -1.608 0.297
C 1.700 -0.844 0.274
O -1.211 1.519 1.163
C -1.875 0.496 1.521
C -2.754 0.627 2.728
O -1.819 -0.620 0.931
H -1.078 -0.411 -0.071
H -0.842 -0.019 -1.916
H 0.623 1.757 0.038
H -1.171 3.393 -0.541
H 0.974 -1.361 -2.977
H 3.063 -2.662 -2.758
H 3.421 -1.713 1.217
H 1.354 -0.366 1.182
H -2.294 0.087 3.553
H -2.872 1.671 2.998
H -3.718 0.168 2.521

Product (Å), at 4 kcal/mol:
C 0.302 0.437 -1.424
C 0.019 1.532 -0.700
C -1.136 2.392 -1.054
O -1.960 2.086 -1.889
C 1.395 -0.504 -1.182
C 1.653 -1.506 -2.115
C 2.694 -2.399 -1.888
N 3.478 -2.363 -0.811
C 3.222 -1.404 0.087
C 2.211 -0.465 -0.048
O -1.815 1.691 1.730
C -2.336 0.610 1.857
C -3.247 0.210 2.974
O -2.147 -0.394 0.984
H -1.552 -0.066 0.296
H -0.338 0.229 -2.275
H 0.613 1.835 0.151
H -1.214 3.340 -0.505
H 1.050 -1.589 -3.009
H 2.907 -3.180 -2.608
H 3.862 -1.391 0.959
H 2.062 0.273 0.727
H -2.814 -0.630 3.511
H -3.388 1.049 3.646
H -4.202 -0.113 2.566

Changing bonds at start, saddle and product (Å; atoms numbered as listed): C1–H15 1.09, 1.35, 2.58; C2–O11 1.44, 1.89, 3.05; O14–H15 2.47, 1.26, 0.97